[R]C=CC#N with hydrogen fluoride (addition): calculated barriers for 12 substituents R (gas phase, no zero-point energy; relative to separate molecules; lowest routes found; from a machine-learned potential, ±0.6 kcal/mol)

R = methoxymethyl: COC/C=C/C#N.F → COC/C=C/C(=N)F

barrier relative to R = H, reaction energy (kcal/mol)
R = phenoxy, -2.4, -5.0
R = hydroxy, -2.4, -5.4
R = methoxymethyl, -1.2, -4.7
R = methoxy, -1.2, -3.0
R = fluoromethyl, -0.9, -5.2
R = ethyl, -0.8, -4.8
R = allyl, -0.2, -4.7
R = H, 0.0, -5.3
R = oxiranyl, 0.1, -5.3
R = trifluoromethyl, 0.6, -6.5
R = propargyl, 3.1, -3.4
R = methylsulfonyl, 4.1, -5.3
(R = H: 46.3 kcal/mol)